Calculated reactions, lowest barriers found (gas phase, no zero-point energy; reactants and products apart; machine-learned potential)

reaction, barrier, reaction energy (eV)
CC/C=C\N=N.CC1=C(O)ON1C>>CC/C=C\NNC1(C)C(=O)ON1C,0.42 ± 0.04,-1.97 ± 0.04
C=NC(C)(N=O)OC(C)(C)C>>C#N.C/C(=N\O)OC(C)(C)C,1.27 ± 0.03,-0.83 ± 0.03
C=NC(C)(N=O)OC(C)(C)C>>C=C(N=O)OC(C)(C)C.C=N,2.92 ± 0.03,0.91 ± 0.03
O=C1OSC2=C1N2.OCN=S>>O=C1OSC2(N([S-])CO)[NH+]=C12,-0.04 ± 0.09,-1.70 ± 0.09
CO[C@@H](C)[C@@]1(C)C[C@@]1(C)N=O>>CO[C@@H](C)[C@@]1(C)CC(C)=[N+]1[O-],1.31 ± 0.04,-0.61 ± 0.03
CO[C@@H](C)[C@@]1(C)C[C@@]1(C)N=O>>CO/C(C)=C(/C)C/C(C)=N/O,2.09 ± 0.03,-0.96 ± 0.03
CO[C@@H](C)[C@@]1(C)C[C@@]1(C)N=O>>C=C(C)[C@@](C)(N=O)[C@H](C)OC,3.00 ± 0.09,0.00 ± 0.03